Calculated reactions, lowest barriers found (gas phase, electronic energies; reactants and products apart; from a machine-learned potential, ±0.7 kcal/mol)

# S=C=NCS.c1ccoc1
1. SC/N=C1/S[C@@H]2C=C[C@H]1O2; barrier 28 kcal/mol   ΔE = 6 kcal/mol
2. S=C(/N=C\S)C1CC=CO1; barrier 46 kcal/mol   ΔE = 2 kcal/mol

---

# CC/C=C\CF.N=CC1CCO1
1. C/C=C/[C@@H](CF)[C@@H](N)[C@H]1CCO1; barrier 32 kcal/mol   ΔE = -24 kcal/mol
2. CCC[C@@H](CF)/N=C\[C@@H]1CCO1; barrier 60 kcal/mol   ΔE = -17 kcal/mol

---

# C=CC(=C)OC.S=C=NCBr
1. C=CC1(OC)CC(=S)N1CBr; barrier 21 kcal/mol   ΔE = -14 kcal/mol
2. C=CC(C)(OC)C(=S)/N=C\Br; barrier 37 kcal/mol   ΔE = -4 kcal/mol
3. C=C(OC)C(C)C(=S)/N=C\Br; barrier 38 kcal/mol   ΔE = -12 kcal/mol

---

# CC(=O)CCN=C=S
1. C=CC(C)=O.N#CS; barrier 47 kcal/mol   ΔE = 28 kcal/mol
2. C=NC(=S)OC(=C)C; barrier 58 kcal/mol   ΔE = 31 kcal/mol
3. C/C(O)=C\CN=C=S; barrier 68 kcal/mol   ΔE = 11 kcal/mol
4. C=C1CCNC(=S)O1; barrier 69 kcal/mol   ΔE = 6 kcal/mol
5. C=CC(C)=O.N=C=S; barrier 70 kcal/mol   ΔE = 20 kcal/mol
6. C=C(O)CCN=C=S; barrier 70 kcal/mol   ΔE = 10 kcal/mol